Calculated reaction energies (electronic energies, gas phase; reactants and products apart; ±0.7 kcal/mol)

reactant: O=C(Br)/C=C\S.O=C1CC=CC1
product: O=C1CC[C@@H]([C@H](C=S)C(=O)Br)C1
reaction energy: -18.1 kcal/mol

reactant: O=C(Br)/C=C\S.O=C1CC=CC1
product: O=C(Br)C(C=S)C1(O)CC=CC1
reaction energy: -5.0 kcal/mol

reactant: O=C(Br)/C=C\S.O=C1CC=CC1
product: O=C1C=C[C@@H]([C@](O)(Br)/C=C\S)C1
reaction energy: -8.9 kcal/mol

reactant: O=C(Br)/C=C\S.O=C1CC=CC1
product: O=C(Br)CC(S)OC1=CC=CC1
reaction energy: -3.3 kcal/mol

reactant: O=C(Br)/C=C\S.O=C1CC=CC1
product: OC(Br)(/C=C\S)OC1=CC=CC1
reaction energy: +11.4 kcal/mol

reactant: O=C(Br)/C=C\S.O=C1CC=CC1
product: O=C1C=C[C@@H](O[C@H](Br)/C=C\S)C1
reaction energy: +2.0 kcal/mol

reactant: C=C=C(Cl)C(Br)CC
product: C=C(Br)/C(Cl)=C\CC
reaction energy: -11.2 kcal/mol

reactant: C=C=C(Cl)C(Br)CC
product: Br.C#C/C(Cl)=C\CC
reaction energy: +19.4 kcal/mol

reactant: C=C=C(Cl)C(Br)CC
product: Br.C=C=C(Cl)/C=C/C
reaction energy: +16.7 kcal/mol

reactant: C=C=C(Cl)C(Br)CC
product: C/C=C/Br.CC#CCl
reaction energy: +30.3 kcal/mol

reactant: C=C=C(Cl)C(Br)CC
product: C=C=C=C(Br)CC.Cl
reaction energy: +23.2 kcal/mol

reactant: C=C=C(Cl)C(Br)CC
product: CCC1C(Cl)=C1CBr
reaction energy: +18.8 kcal/mol